Calculated reaction energies (gas phase, no zero-point energy; reactants and products apart; closed-shell steps only; from a machine-learned potential, ±0.6 kcal/mol)

Reactant: C/C=C(/CC)[SiH2]C=O
Product: C=C[C@]1(CC)[SiH2][C@@H]1O
Reaction energy: 23.3 kcal/mol

Reactant: C/C=C(/CC)[SiH2]C=O
Product: C/C=C(/CC)[SiH]1CO1
Reaction energy: -10.1 kcal/mol

Reactant: C/C=C(/CC)[SiH2]C=O
Product: C/C=C1\[SiH2][C@H](O)[C@H]1C
Reaction energy: 5.2 kcal/mol

Reactant: C/C=C(/CC)[SiH2]C=O
Product: C/C=C(CC)\[SiH]=C\O
Reaction energy: 23.1 kcal/mol

Reactant: C/C=C(/CC)[SiH2]C=O
Product: C=CC1(CC)OC[SiH2]1
Reaction energy: 15.7 kcal/mol

Reactant: C/C=C(/CC)[SiH2]C=O
Product: C/C=C1\[SiH2]COC1C
Reaction energy: -4.7 kcal/mol

Reactant: C/C=C/CC(=O)NC
Product: C=CCC.CN=C=O
Reaction energy: 20.8 kcal/mol

Reactant: C/C=C/CC(=O)NC
Product: C/C=C/C.CN=C=O
Reaction energy: 18.3 kcal/mol

Reactant: CCC#CNN
Product: CCC1=[C-]N[NH2+]1
Reaction energy: 53.5 kcal/mol

Reactant: CCC#CNN
Product: CC/C=[C-]/[NH+]=N
Reaction energy: 16.7 kcal/mol

Reactant: CCC#CNN
Product: CC=C=CNN
Reaction energy: -4.7 kcal/mol

Reactant: CN(N)P(C)O.N[C@H]1C[C@H]1Cl
Product: CN(N)P(O)CC(N)CCCl
Reaction energy: -33.4 kcal/mol

Reactant: COC(C)(C)C#CN
Product: C=O.CC(C)=C=CN
Reaction energy: 8.0 kcal/mol

Reactant: COC(C)(C)C#CN
Product: CC(C)=C=C=N.CO
Reaction energy: 15.3 kcal/mol

Reactant: COC(C)(C)C#CN
Product: C=C(C)C#CN.CO
Reaction energy: 16.1 kcal/mol

Reactant: COC(C)(C)C#CN
Product: COC(C)(C)C=C=N
Reaction energy: -12.8 kcal/mol

Reactant: C=C(C(C)=S)C(N)CO
Product: C=O.CC(=S)/C(C)=C/N
Reaction energy: 10.4 kcal/mol

Reactant: C=C(C(C)=S)C(N)CO
Product: C/C(S)=C1\COCC1N
Reaction energy: -3.7 kcal/mol

Reactant: C=C(C(C)=S)C(N)CO
Product: C=C(S)C(=C)C(N)CO
Reaction energy: 8.1 kcal/mol

Reactant: C=C(C(C)=S)C(N)CO
Product: C=C1[C@H](N)COS[C@H]1C
Reaction energy: 4.5 kcal/mol

Reactant: C=C(C(C)=S)C(N)CO
Product: CC(=S)[C@]1(C)OC[C@H]1N
Reaction energy: 7.6 kcal/mol

Reactant: C=C(C(C)=S)C(N)CO
Product: C=C(CN)C(C)=S.C=O
Reaction energy: 21.8 kcal/mol